Calculated reactions, lowest barriers found (gas phase, no zero-point energy; relative to separate molecules; from a machine-learned potential, ±0.7 kcal/mol)

From CS.CS(=O)(=O)C1=CCC1

| product | reaction energy (kcal/mol) | barrier (kcal/mol) |
|---|---|---|
| CSC1CCC1=S(C)(=O)O | +18.7 | 29.9 |
| CS(=O)(O)=C1CCC1CS | +16.8 | 69.7 |